Calculated reactions (electronic energies, gas phase; relative to separate molecules; closed-shell steps only)

C[O:1][CH2:2][CH:3](C)[PH2:4]>>C[CH:3]=[CH2:2].C[O:1][PH2:4]
broken O1-C2, C3-P4; formed O1-P4
barrier 62.7 ± 0.4 kcal/mol

C[O:1][CH2:2][CH:3](C)P>>C[C:3](P)=[CH2:2].C[OH:1]
broken O1-C2, C3-H4; formed O1-H4
barrier 74.0 ± 0.4 kcal/mol

CO[CH2:1][CH:2](C)[PH2:3]>>CO[CH3:1].C[CH:2]=[PH:3]
broken C1-C2, P3-H4; formed C1-H4
barrier 81.6 ± 0.4 kcal/mol

C[O:1][CH2:2][CH:3](C)[PH2:4]>>C[O:1][CH:3](C)[CH2:2][PH2:4]
broken O1-C2, C3-P4; formed O1-C3, C2-P4
barrier 83.4 ± 0.5 kcal/mol

COC[CH:1]([CH3:2])[PH2:3]>>COC[CH:1]=[PH:3].[CH4:2]
broken C1-C2, P3-H4; formed C2-H4
barrier 92.0 ± 2.0 kcal/mol

C[O:1][CH2:2][CH:3](P)[CH3:4]>>C[O:1][CH:3](P)[CH2:2][CH3:4]
broken O1-C2, C3-C4; formed O1-C3, C2-C4
barrier 108.0 ± 0.5 kcal/mol

NC1C[NH:1]C(=[S:2])C(=O)N1O>>NC1C[N:1]=C([SH:2])C(=O)N1O
broken N1-H3; formed S2-H3
barrier 40.6 ± 0.7 kcal/mol

O[N:4]1C(=[O:3])C(=S)NC[CH:2]1[NH2:1]>>O/[N:4]=C(/C(=S)NC[CH:2]=[NH:1])[OH:3]
broken N1-H5, C2-N4; formed O3-H5
barrier 42.7 ± 0.7 kcal/mol

N[CH:1]1CNC(=[S:2])[C:3](=O)[N:4]1O>>N/[C:1](CNC([SH:2])=[C:3]=O)=[N:4]\O
broken C1-H5, C3-N4; formed S2-H5
barrier 73.0 ± 0.7 kcal/mol

N[CH:1]1CNC(=S)C(=O)[N:2]1[OH:3]>>N[C:1]1=[N:2]C(=O)C(=S)NC1.[OH2:3]
broken C1-H4, N2-O3; formed O3-H4
barrier 74.2 ± 0.7 kcal/mol

NC1C[NH:1]C(=S)[C:2](=[O:3])N1O>>N[C@@H]1C[N:1]2C(=S)[C@:2]2([OH:3])N1O
broken N1-H4; formed N1-C2, O3-H4
barrier 105.4 ± 0.7 kcal/mol

CCC(C)C[NH:3][CH2:2][CH3:1]>>CCC(C)C[N:3]=[CH2:2].[CH4:1]
broken C1-C2, N3-H4; formed C1-H4
barrier 85.0 ± 2.1 kcal/mol

CC[NH:1][CH2:2][CH:3](C)CC>>CC[CH2:3]C.CC[N:1]=[CH2:2]
broken N1-H4, C2-C3; formed C3-H4
barrier 105.0 ± 0.6 kcal/mol

CC#C[C:1](O)=C=[N:2][CH3:3]>>CC#C[C:1](O)(C#[N:2])[CH3:3]
broken N2-C3; formed C1-C3
barrier 43.5 ± 2.1 kcal/mol

C[N:2]=C=C(O)C#C[CH3:1]>>C[NH:2][C]C(O)=C=C=[CH2:1]
broken C1-H3; formed N2-H3
barrier 55.1 ± 0.6 kcal/mol

CN=[C:2]=C(O)C#C[CH3:1]>>C/N=[CH:2]/C(O)=C=C=[CH2:1]
broken C1-H3; formed C2-H3
barrier 61.5 ± 0.6 kcal/mol

CN=[C:2]=C(O)C#C[CH3:1]>>C/N=[CH:2]\C(O)=C=C=[CH2:1]
broken C1-H3; formed C2-H3
barrier 62.8 ± 0.6 kcal/mol

CN=C=[C:2](C#[C:1]C)[OH:3]>>CN=C=[C:2]=C=[C:1](C)[OH:3]
broken C2-O3; formed C1-O3
barrier 81.5 ± 0.6 kcal/mol

CC[C:3](C)([CH2:2]/C(C)=[CH:1]/C)[OH:4]>>CC([CH2:1]C)=[CH2:2].CC[C:3](C)=[O:4]
broken C2-C3, O4-H5; formed C1-H5
barrier 43.8 ± 0.4 kcal/mol

CCC(C)(C/[C:2](C)=[CH:1]/C)[OH:3]>>CC[C@@]1(C)C[C@H:2](C)[C@@H:1](C)[O:3]1
broken O3-H4; formed C1-O3, C2-H4
barrier 72.6 ± 0.4 kcal/mol

C/C=C(\C)[CH2:1][C:2](C)(CC)[OH:3]>>CC=C(C)[CH3:1].CC[C:2](C)=[O:3]
broken C1-C2, O3-H4; formed C1-H4
barrier 83.7 ± 0.4 kcal/mol

C/C=C(\C)C[C:1](CC)([CH3:2])[OH:3]>>C/C=C(\C)C[C:1](CC)=[O:3].[CH4:2]
broken C1-C2, O3-H4; formed C2-H4
barrier 87.8 ± 0.4 kcal/mol

C/C=C(\C)C[C:1](C)([OH:2])[CH2:3]C>>C/C=C(\C)C[C:1](C)=[O:2].C[CH3:3]
broken C1-C3, O2-H4; formed C3-H4
barrier 88.0 ± 0.4 kcal/mol

C/C(=C1\[SiH2]O[SiH:2](C)[S:3]1)[SiH3:1]>>CC1=C([SiH2]O[SiH2:2]C)[S:3][SiH2:1]1
broken Si1-H4, Si2-S3; formed Si1-S3, Si2-H4
barrier 59.0 ± 0.7 kcal/mol

C/C(=C1\[SiH2]O[SiH:2](C)[S:3]1)[SiH3:1]>>CC(C([SiH2]O[SiH2:2]C)=[S:3])=[SiH2:1]
broken Si1-H4, Si2-S3; formed Si2-H4
barrier 63.5 ± 0.6 kcal/mol

C/C([SiH3])=[C:1]1\[SiH2]O[SiH:2](C)[S:3]1>>C/C([SiH3])=[CH:1]\[SiH2]O[Si:2](C)=[S:3]
broken C1-S3, Si2-H4; formed C1-H4
barrier 71.8 ± 0.6 kcal/mol

C/C([SiH3])=C1\[SiH2][O:1][SiH]([CH3:2])S1>>C/C([SiH3])=C1\[SiH2][OH+:1][SiH]([CH2-:2])S1
broken C2-H3; formed O1-H3
barrier 79.6 ± 0.6 kcal/mol

C/C(C=O)=C1\CCC1[S:1][CH2:2][NH2:3]>>C/C(C=O)=C1\CCC1[SH:1].[CH2:2]=[NH:3]
broken S1-C2, N3-H4; formed S1-H4
barrier 46.4 ± 0.8 kcal/mol

C/C(=C1\CC[CH:2]1SCN)[CH:1]=O>>C/C(=C1\CC\[C:2]1=[S+]/CN)[CH2:1][O-]
broken C2-H3; formed C1-H3
barrier 88.1 ± 2.1 kcal/mol

C[C:3](=C=[N:2][CH3:1])C=S>>C[C:3](C#[N:2])(C=S)[CH3:1]
broken C1-N2; formed C1-C3
barrier 49.8 ± 2.1 kcal/mol

CC(=[C:2]=N[CH3:1])[CH:3]=[S:4]>>CC1=[C:2](N=[CH2:1])[CH:3]1[SH:4]
broken C1-H5; formed C2-C3, S4-H5
barrier 57.2 ± 0.7 kcal/mol

CN=[C:1]=C(C=[S:3])[CH3:2]>>C/N=[CH:1]/C1=C[S:3][CH2:2]1
broken C2-H4; formed C1-H4, C2-S3
barrier 71.7 ± 0.5 kcal/mol

C=C[C:1]1(F)N=C[C:2]1=S>>C=C/[C:1](F)=N\C=[C:2]=S
broken C1-C2
barrier 28.6 ± 0.6 kcal/mol

C=CC1(F)N=[CH:1][C:2]1=S>>C=CC(F)([N+]#[C-:1])[CH:2]=S
broken C1-C2, C1-H3; formed C2-H3
barrier 67.5 ± 0.8 kcal/mol

F[C:3]1([CH:2]=[CH2:1])N=[CH:4]C1=S>>F[C:3]1=N[CH2:4]C1=S.[CH:1]#[CH:2]
broken C1-H5, C2-C3; formed C4-H5
barrier 72.6 ± 0.6 kcal/mol

C=C[C:1]1([F:2])N=CC1=[S:3]>>C=C[C:1]1=C([S:3][F:2])C=N1
broken C1-F2; formed F2-S3
barrier 74.8 ± 0.6 kcal/mol

C=[CH:1][C:2]1([F:3])N=CC1=S>>C=[C:1]=[C:2]1N=CC1=S.[FH:3]
broken C1-H4, C2-F3; formed F3-H4
barrier 79.7 ± 0.6 kcal/mol

C=CC1(F)[N:1]=[CH:2][C:3]1=[S:4]>>C=C[C@]1(F)[N:1]2[C:2][C@:3]12[SH:4]
broken C2-H5; formed N1-C3, S4-H5
barrier 80.4 ± 0.6 kcal/mol

ClCC1SCC[O:3][CH2:2][CH2:1]1>>ClCC(SCC[OH:3])[CH:1]=[CH2:2]
broken C1-H4, C2-O3; formed O3-H4
barrier 70.3 ± 0.7 kcal/mol

ClCC1CCO[CH2:1][CH2:2][S:3]1>>ClCC(CCO[CH:1]=[CH2:2])[SH:3]
broken C1-H4, C2-S3; formed S3-H4
barrier 73.2 ± 2.1 kcal/mol

ClC[CH:1]1[CH2:2]COCC[S:3]1>>ClC/[CH:1]=[CH:2]\COCC[SH:3]
broken C1-S3, C2-H4; formed S3-H4
barrier 74.0 ± 0.7 kcal/mol

ClCC1C[CH2:1][O:2][CH2:3]CS1>>ClCC(C[CH:1]=[O:2])SC[CH3:3]
broken C1-H4, O2-C3; formed C3-H4
barrier 91.5 ± 2.1 kcal/mol

ClCC1C[CH2:1][O:2][CH2:3][CH2:4]S1>>ClCC1C[CH2:1][CH2:4]S1.[O:2]=[CH2:3]
broken C1-O2, C3-C4; formed C1-C4
barrier 94.7 ± 2.1 kcal/mol

C=C1C[N:4]=[CH:3]1.P[CH:2](C=[CH2:1])CBr>>C=C1C[NH:4][CH:3]1[CH2:1]/C=[C:2](/P)CBr
broken C2-H5; formed C1-C3, H5-N4
barrier 27.4 ± 0.8 kcal/mol

C=C1[CH:3]=N[CH2:4]1.PC(CBr)[CH:2]=[CH2:1]>>C=C1[C@@H:3]([CH2:1][CH2:2][C@H](P)CBr)N=[CH:4]1
broken C4-H5; formed C1-C3, C2-H5
barrier 36.9 ± 0.8 kcal/mol

C1=[N:4]CC1=[CH2:3].PC(CBr)[CH:2]=[CH2:1]>>P[C@H](CBr)[C@H:2]1[CH2:1][CH2:3]C2=C[N:4]1C2
formed C1-C3, C2-N4
barrier 44.2 ± 0.8 kcal/mol

CC1C=CN1[NH2:1].NNCC[CH:3]=[CH2:2]>>CC1C=CN1[NH:1][CH2:2][CH2:3]CCNN
broken N1-H4; formed N1-C2, H4-C3
barrier 59.5 ± 0.8 kcal/mol